Isomers, calculated energies in kcal/mol (gas phase, no zero-point energy; best shapes found; from a machine-learned potential, ±0.7 kcal/mol)

isomer,energy
CCCC1=NC(N)=NCO1,0
CCCC1N=C(N)N=CO1,2
C=NC(=N)NC(=O)CCC,4
CCCC1=NC(=N)NCO1,5
C=N/C(N)=N\C(=O)CCC,9
CC/C=C1/[N-]C([NH3+])=NCO1,47

---

isomer,energy
Nc1nccn1SC=O,0
N=c1[nH]ccn1SC=O,10
N=C1N=CC(OC=S)N1,12
N=C=NC/C=N/SC=O,29
N=C1[N-]CC=[N+]1SC=O,47
O=CSN1C=CN2NC21,64